Substituent effects on [R]CN=C=S with hydroxyborane (addition), computed (gas phase, electronic energies; relative to separate molecules; lowest routes found; ±0.03 eV)

R = trimethylsilyl: BO.C[Si](C)(C)CN=C=S → BOC(=S)NC[Si](C)(C)C

barrier, eV
BO.N#CCCN=C=S → BOC(=S)NCCC#N: 1.78
BO.CC(C)CN=C=S → BOC(=S)NCC(C)C: 1.79
BO.C[Si](C)(C)CN=C=S → BOC(=S)NC[Si](C)(C)C: 1.83
BO.S=C=NCC1CCC1 → BOC(=S)NCC1CCC1: 1.87
BO.CP(C)CN=C=S → BOC(=S)NCP(C)C: 1.93